Calculated reactions (electronic energies, gas phase; relative to separate molecules; ±0.6 kcal/mol)

product, barrier (kcal/mol)

**N=C1[C@@H](O)[C@@H]1CF**
N/C(C=O)=C/CF	13.1
C=CC(O)C(=N)F	50.6
C=C1C(=N)C1O.F	68.8
N#CC(O)CCF	70.3

**CCO[C@@H]1C(Br)=N[C@H]1C**
C/C=N/C(Br)=C/OCC	27.8
CC1C=C(Br)N1.CC=O	58.0
C=C.C[C@@H]1N=C(Br)[C@H]1O	69.0
CCO[C@@]1(Br)C=N[C@H]1C	77.1
CC[OH+]C1C(Br)=N[C-]1C	91.7

**N/C=C\C=O**
N=C/C=C\O	42.4

**C=CC(=C)C.CO/C=C\C=O**
CO[C@@H]1CC=C(C)C[C@@H]1C=O	26.0
CO[C@@H]1CC(C)=CC[C@@H]1C=O	27.4
C=C(C)[C@@H](C)[C@H](C=C=O)OC	44.9

**C=CC=O.C=P(C)(C)C**
CP1(C)(C)CCC1C=O	5.3

**BO.O=C/C=C\C(F)F**
OBO/C=C\CC(F)F	12.4
O=CC(BO)CC(F)F	16.7
O=CCC(BO)C(F)F	17.1
BOC(/C=C\O)C(F)F	28.3